[R]C1CCCC1=O: calculated barriers against R (gas phase, electronic energies; closed-shell steps only; lowest routes found; machine-learned potential)

R = allyl: C=CCC1CCCC1=O → C=CCCCCC=C=O

barrier, reaction energy (kcal/mol)
R = chloro, 88.2 ± 0.5, 20.2 ± 0.5
R = trifluoromethoxy, 90.5 ± 0.8, 18.9 ± 0.8
R = H, 87.6 ± 0.3, 21.7 ± 0.2
R = 2-hydroxyethyl, 86.5 ± 0.5, 26.1 ± 0.4
R = cyclobutyl, 85.2 ± 0.4, 23.3 ± 0.4
R = acetyl, 84.2 ± 0.4, 23.5 ± 0.4
R = difluoromethyl, 87.6 ± 0.7, 22.0 ± 0.6
R = fluoromethyl, 86.6 ± 0.6, 23.0 ± 0.6
R = methoxycarbonyl, 86.5 ± 0.4, 21.4 ± 0.4
R = allyl, 86.9 ± 0.4, 24.5 ± 0.4
R = trifluoromethyl, 89.0 ± 0.7, 19.0 ± 0.7
R = cyanomethyl, 87.0 ± 0.6, 23.0 ± 0.6
R = ethyl, 86.0 ± 0.3, 23.6 ± 0.3
R = dimethylphosphino, 88.5 ± 0.7, 24.0 ± 0.6
R = trimethylsilyl, 84.7 ± 0.7, 25.3 ± 0.7
R = methyl, 86.3 ± 0.3, 23.7 ± 0.3
R = methylthio, 89.1 ± 0.6, 24.2 ± 0.6
R = silyl, 87.3 ± 0.5, 23.5 ± 0.5
R = mercapto, 86.1 ± 0.5, 23.3 ± 0.5
R = 2-furyl, 90.7 ± 0.4, 21.8 ± 0.4
R = chloromethyl, 86.8 ± 0.6, 22.9 ± 0.6
R = isopropenyl, 85.8 ± 0.4, 22.4 ± 0.4
R = cyano, 87.7 ± 0.6, 19.3 ± 0.6
R = 2-oxopropyl, 84.2 ± 0.4, 24.6 ± 0.4